Calculated reaction path (gas phase, no zero-point energy; ±0.6 kcal/mol)

C=C(C)/C(C)=N/OCC → C=C.C=C(C)C(C)N=O (loss of ethylene)

Reactant (Å):
C -1.675 2.007 -0.762
C -0.710 1.782 0.134
C 0.095 2.888 0.753
C -0.387 0.402 0.566
C -0.147 0.116 2.018
N -0.325 -0.481 -0.363
O -0.054 -1.754 0.149
C 0.054 -2.659 -0.949
C 1.365 -2.505 -1.685
H -1.904 3.011 -1.090
H -2.244 1.190 -1.178
H 1.156 2.764 0.530
H -0.004 2.895 1.840
H -0.229 3.855 0.376
H -0.698 0.818 2.640
H -0.451 -0.899 2.255
H 0.913 0.210 2.256
H -0.033 -3.645 -0.493
H -0.795 -2.503 -1.615
H 1.442 -1.507 -2.109
H 2.202 -2.665 -1.009
H 1.427 -3.233 -2.494

Transition state (Å), 65.0 kcal/mol above it:
C -1.659 2.084 -0.758
C -0.579 1.520 -0.212
C 0.700 2.277 -0.000
C -0.585 0.095 0.226
C -0.138 -0.195 1.643
N -1.496 -0.710 -0.405
O -1.488 -1.905 0.027
C 0.318 -2.735 -0.665
C 1.205 -1.674 -0.762
H -1.637 3.116 -1.079
H -2.571 1.523 -0.900
H 1.540 1.761 -0.470
H 0.935 2.374 1.060
H 0.630 3.275 -0.425
H -0.796 0.328 2.338
H -0.197 -1.262 1.839
H 0.881 0.147 1.813
H 0.304 -3.367 0.207
H -0.213 -3.090 -1.532
H 0.403 -0.600 -0.425
H 1.971 -1.569 -0.003
H 1.467 -1.308 -1.747

Product (Å), at 36.0 kcal/mol:
C -1.913 2.174 -0.457
C -0.669 1.740 -0.248
C 0.514 2.661 -0.229
C -0.366 0.285 0.022
C -0.253 -0.032 1.499
N -1.377 -0.546 -0.703
O -2.044 -1.252 0.013
C 0.671 -3.277 -0.457
C 1.863 -2.738 -0.700
H -2.111 3.223 -0.621
H -2.760 1.502 -0.473
H 1.215 2.401 -1.023
H 1.055 2.582 0.715
H 0.207 3.695 -0.362
H -1.190 0.184 2.007
H -0.010 -1.082 1.650
H 0.533 0.574 1.945
H 0.431 -3.704 0.508
H -0.102 -3.303 -1.211
H 0.563 0.026 -0.497
H 2.636 -2.710 0.056
H 2.103 -2.315 -1.666

Changing bonds at start, saddle and product (Å; atoms numbered as listed): O7–C8 1.43, 2.10, 3.42; C9–H20 1.09, 1.38, 3.06; C4–H20 3.76, 1.37, 1.10


BC(C=C)C(=C)F → BF.C=C=CC=C

Reactant (Å):
B -0.772 -1.230 -0.982
C 0.043 -0.421 0.084
C -0.728 0.416 1.075
C -1.987 0.820 0.923
C 1.180 0.353 -0.497
C 2.482 0.197 -0.307
F 0.748 1.329 -1.327
H -0.265 -1.521 -2.017
H -1.855 -1.644 -0.716
H 0.505 -1.260 0.635
H -0.173 0.730 1.953
H -2.465 1.441 1.668
H -2.574 0.548 0.057
H 2.833 -0.575 0.358
H 3.195 0.827 -0.813

Transition state (Å), 22.7 kcal/mol above it:
B -0.490 -0.671 -1.322
C 0.118 -0.632 0.281
C -0.685 0.040 1.362
C -1.926 0.503 1.233
C 1.178 0.115 -0.244
C 2.358 0.630 -0.427
F 0.261 0.589 -1.781
H -0.041 -1.610 -1.913
H -1.670 -0.507 -1.381
H 0.441 -1.641 0.532
H -0.188 0.136 2.322
H -2.423 0.965 2.074
H -2.465 0.432 0.301
H 3.060 0.516 0.388
H 2.636 1.146 -1.329

Product (Å), at -16.7 kcal/mol:
B -0.330 0.196 -2.186
C 0.116 -0.598 0.574
C -0.791 0.190 1.402
C -1.988 -0.257 1.797
C 1.302 -0.172 0.191
C 2.469 0.271 -0.189
F 0.435 1.247 -2.428
H 0.072 -0.871 -2.526
H -1.411 0.390 -1.729
H -0.204 -1.591 0.277
H -0.452 1.176 1.692
H -2.635 0.350 2.412
H -2.341 -1.239 1.514
H 3.350 0.106 0.415
H 2.574 0.814 -1.119

Bond lengths, start to saddle to product (Å; atoms in order): B1–C2 1.57, 1.71, 2.91; C5–F7 1.35, 1.85, 3.10; B1–F7 3.00, 1.54, 1.32